Isomers, calculated energies in kJ/mol (electronic energies, gas phase; best shapes found; from a machine-learned potential, ±3 kJ/mol)

| isomer | energy |
|---|---|
| NC(O)C(=C=C=O)CO | 0 |
| NC(C#CO)(C=O)CO | 59 |
| [NH3+]C(C#C[O-])(C=O)CO | 76 |
| N[C@@]1(C=O)CO[C@@H]1[C]O | 182 |

| isomer | energy |
|---|---|
| CNCC(N)=O | 0 |
| CNCC(=N)O | 51 |
| CN/C=C(\N)O | 100 |